Loss of hydrogen, calculated (electronic energies, gas phase; products apart, ions in contact; closed-shell steps only; from a machine-learned potential, ±0.5 kcal/mol)

barrier, reaction energy in kcal/mol
CC(C)/C([SiH3])=C(\N)O>>CC(C)C(=[SiH2])C(N)=O.[H][H]  41  31
CBC(CC)CC>>CCC1CCB1C.[H][H]  46  32
C[SiH2]ON(C)C(C)(C)N>>CN1O[SiH](C)NC1(C)C.[H][H]  47  2
C/C(=C\S)C1(C)CC1>>C=C(C=S)C1(C)CC1.[H][H]  56  33
CC([SiH3])C#CN>>CC1[SiH2]C1=C=N.[H][H]  59  32
CC(=O)OC/C(N)=C\N>>CC(=O)O/C=C(\N)C=N.[H][H]  65  25
CC1OPC=C1N>>CC1OP=CC1=N.[H][H]  72  23
C[C@H]1CN[C@H](O)O1>>CC1CNC(=O)O1.[H][H]  73  2
CCSCCO>>CCSCC=O.[H][H]  96  25
N=C([O-])CO>>N=C([O-])C=O.[H][H]  96  28
CC(F)(CO)CF>>CC(F)(C=O)CF.[H][H]  96  28
O=P(O)(O)OCCCO>>O=CCCOP(=O)(O)O.[H][H]  98  25